Computed activation energies (electronic energies, gas phase; relative to separate molecules; closed-shell steps only; from a machine-learned potential)

C1C[C:2](=[S:1])SN1.CS[c:3]1nc(Br)[cH:4]o1 → CS[C@:3]12N=C(Br)[C@H:4](O1)[S:1][C@:2]21CCNS1 ([4+2] cycloaddition): formed S1-C4, C2-C3; barrier 100 ± 4 kJ/mol

CSc1n[c:2](Br)[cH:3]o1.S=C1CC[NH:1]S1 → CSC1=N[C@@H:2](Br)[C@H:3]([N:1]2CCC(=S)S2)O1 (addition): broken N1-H4; formed N1-C3, H4-C2; barrier 219 ± 4 kJ/mol

CS[c:2]1nc(Br)[cH:3]o1.S=C1SNC[CH2:1]1 → CS[C@@H:2]1N=C(Br)[C@@H:3]([C@H:1]2CNSC2=S)O1 (addition): broken C1-H4; formed C1-C3, H4-C2; barrier 267 ± 4 kJ/mol

CCS[CH2:1][CH2:2][SH:3] → CCS[CH:1]=[CH2:2].[SH2:3] (loss of hydrogen sulfide): broken C1-H4, C2-S3; formed S3-H4; barrier 308 ± 2 kJ/mol

CCS[CH2:1][CH2:2][SH:3] → CCS[CH3:1].[CH2:2]=[S:3] (fragmentation): broken C1-C2, S3-H4; formed C1-H4; barrier 342 ± 2 kJ/mol

CCSC[CH2:1][SH:2] → CCSC[CH:1]=[S:2].[H:3][H:4] (loss of hydrogen): broken C1-H3, S2-H4; formed H3-H4; barrier 355 ± 2 kJ/mol

C[C:1]1([CH3:2])CO[SiH2]C=[N:3]1 → C[C:1](CO[SiH2]C=[NH:3])=[CH2:2] (rearrangement): broken C1-N3, C2-H4; formed N3-H4; barrier 268 ± 2 kJ/mol

CC1(C)N=C[SiH2:3][O:2][CH2:1]1 → CC(C)(/N=C\[SiH3:3])[CH:1]=[O:2] (rearrangement): broken C1-H4, O2-Si3; formed Si3-H4; barrier 314 ± 2 kJ/mol

C[C:2]1([CH3:1])N=C[SiH2][O:4][CH2:3]1 → C[C:2]1([CH2:3][CH3:1])N=C[SiH2][O:4]1 (rearrangement): broken C1-C2, C3-O4; formed C1-C3, C2-O4; barrier 320 ± 2 kJ/mol

C[C:2]1([CH3:1])CO[SiH2:3]C=N1 → C[C:2]1=NC=[SiH:3]OC1.[CH4:1] (loss of methane): broken C1-C2, Si3-H4; formed C1-H4; barrier 349 ± 9 kJ/mol

CC1([CH3:1])CO[SiH2:2][CH:3]=N1 → CC1(N=[CH2:3])CO[SiH2:2][CH2:1]1 (rearrangement): broken C1-H4, Si2-C3; formed C1-Si2, C3-H4; barrier 353 ± 2 kJ/mol

C/C=C\[B:1]=[O:2].CC(F)[N:3]1O[CH2:4]1 → C/C=C\[B:1]1[O:2][CH2:4]O[N:3]1C(C)F (two become one): broken N3-C4; formed B1-N3, O2-C4; barrier 139 ± 3 kJ/mol

C/[CH:1]=[CH:2]\B=O.CC(F)[N:3]1C[O:4]1 → C[C@H](F)[N:3]1C[O:4][C@H:2](B=O)[C@@H:1]1C (two become one): broken N3-O4; formed C1-N3, C2-O4; barrier 204 ± 9 kJ/mol